[R]C1OC1C: computed barriers against R (gas phase, electronic energies; closed-shell steps only; lowest routes found; machine-learned potential)

R = amino: C[C@@H]1O[C@@H]1N → CC(=O)CN

| R | barrier (kJ/mol) | reaction energy (kJ/mol) |
|---|---|---|
| amino | 171 ± 1 | -87 ± 1 |
| vinyl | 217 ± 9 | -102 ± 1 |
| methoxy | 224 ± 1 | -78 ± 1 |
| acetoxy | 253 ± 8 | -94 ± 1 |
| H | 261 ± 8 | -120 ± 1 |